Calculated barriers (gas phase, electronic energies; closed-shell steps only; machine-learned potential)

**OC1=C(P)OCC1O**

| product | barrier (kcal/mol) | kind |
|---|---|---|
| OCC(O)C(O)=C=P | 58 ± 1 |  |
| O=C(P)[C@@]1(O)C[C@@H]1O | 59 ± 2 | [1,3] shift of a group |
| O.Oc1ccoc1P | 60 ± 1 | loss of water |
| C/C(O)=C(/O)C(=O)P | 68 ± 1 |  |
| O[C@@]12O[C@@H]1CO[C@H]2P | 71 ± 1 |  |
| O=C(P)/C(O)=C\CO | 72 ± 1 |  |
| CO/C(P)=C(/O)C=O | 93 ± 1 |  |

**C[Si](C)(O)N=S**

| product | barrier (kcal/mol) | kind |
|---|---|---|
| CN1S[Si]1(C)O | 53 ± 2 |  |

**CN1NCSCCC1=O**

| product | barrier (kcal/mol) | kind |
|---|---|---|
| C=NN(C)C(=O)CCS | 52 ± 1 |  |
| CN1N2CSCCC12O | 62 ± 1 |  |
| CN1NCSCC=C1O | 62 ± 1 | [1,3] hydrogen shift |
| C/N=C(\O)CCSC=N | 63 ± 1 |  |
| CNC(=O)CCSC=N | 113 ± 1 |  |